[R]C=CC=O with dimethylamine (addition): computed barriers against R (gas phase, electronic energies; relative to separate molecules; lowest routes found; from a machine-learned potential, ±3 kJ/mol)

R = acetoxy: CC(=O)O/C=C/C=O.CNC → CC(=O)OC(/C=C\O)N(C)C

barrier, kJ/mol
C#C/C=C/C=O.CNC → C#CC(/C=C\O)N(C)C: 37
CNC.O=C/C=C/S → CN(C)C(S)/C=C\O: 38
C=CC=O.CNC → CN(C)C/C=C\O: 40
CNC.CO/C=C/C=O → COC(/C=C\O)N(C)C: 40
CC(=O)O/C=C/C=O.CNC → CC(=O)OC(/C=C\O)N(C)C: 43